Calculated relative energies of isomers, eV (gas phase, electronic energies; best shapes found; ±0.03 eV)

isomer,energy
CC1(C)CCNCC1,0.00
CC1NCCC1(C)C,0.11
C=NCCC(C)(C)C,0.71
C=CC(C)(C)CCN,0.72

isomer,energy
CO/C(=C/C=O)C(N)S,0.00
CO/C(=C/CO)C(=N)S,0.24
COC1=CCONC1S,1.62
COC1=CCO[NH2+]C1[S-],2.56

isomer,energy
C/N=C(\CS(C)(=O)=O)OC(F)(F)F,0.00
C/N=C(\C=S(C)(=O)O)OC(F)(F)F,1.59
C=S(=O)(O)C/C(=N\C)OC(F)(F)F,2.05

isomer,energy
C/C=C(\N)CC(C)(C)N,0.00
CCC1(N)CC(C)(C)N1,0.28
C[C@@H]1C[C@@](C)(N)C[C-]1[NH3+],2.26
C/C=C(\[NH3+])[CH-]C(C)(C)N,2.53